Calculated reactions, lowest barriers found (gas phase, electronic energies; reactants and products apart; ±0.5 kcal/mol)

reactant: C=C(C)COC(=O)O
product: C=C(C)CO.O=C=O
barrier: 43 kcal/mol
reaction energy: 0 kcal/mol

reactant: C=C(C)COC(=O)O
product: CC1(C)COC(=O)O1
barrier: 55 kcal/mol
reaction energy: -11 kcal/mol

reactant: C=C(C)COC(=O)O
product: C=C1COC(O)(O)C1
barrier: 66 kcal/mol
reaction energy: 12 kcal/mol

reactant: C=C(C)COC(=O)O
product: C[C@H]1C[C@H]1OC(=O)O
barrier: 81 kcal/mol
reaction energy: 9 kcal/mol

reactant: C=C(C)COC(=O)O
product: CC1=COC(O)(O)C1
barrier: 81 kcal/mol
reaction energy: 8 kcal/mol

reactant: C=C(C)COC(=O)O
product: CC1COC(=O)OC1
barrier: 83 kcal/mol
reaction energy: 0 kcal/mol

reactant: C=C(C)COC(=O)O
product: C=C1COC(=O)C1.O
barrier: 92 kcal/mol
reaction energy: 12 kcal/mol

reactant: C=C(C)COC(=O)O
product: C=C(C)C(=O)O.C=O
barrier: 92 kcal/mol
reaction energy: 23 kcal/mol

reactant: C=C(C)COC(=O)O
product: C=C(CO)CC(=O)O
barrier: 100 kcal/mol
reaction energy: 6 kcal/mol


reactant: BC.N#Cc1ccc(-c2ccco2)cc1
product: CBC1C=CO/C1=C1\C=CC(C#N)=CC1
barrier: 31 kcal/mol
reaction energy: 12 kcal/mol

reactant: BC.N#Cc1ccc(-c2ccco2)cc1
product: CBC1C=C(c2ccco2)C=CC1=C=N
barrier: 57 kcal/mol
reaction energy: 22 kcal/mol